Isomers by computed energy, kcal/mol (electronic energies, gas phase; best shapes found; ±0.7 kcal/mol)

C/C=C/C=C1/PCCC1C  0.0
C=C(C)/C=C1/PCCC1C  3.4
C[C@H]1CCP2[C@H]1[C@H]2C1CC1  8.0
CC1CCP/C1=C/C1CC1  11.6